Easiest computed reactions found for C=CC/C=C/N(C)C, by partner (gas phase, no zero-point energy; relative to separate molecules; ±0.7 kcal/mol)

| partner | products | barrier (kcal/mol) | reaction energy (kcal/mol) |
|---|---|---|---|
| hydrogen fluoride | C=CCCC(F)N(C)C | 20.9 | -14.8 |
| phosphine | C=CCCC(P)N(C)C | 34.2 | -18.1 |
| acetic acid | C=CCC([CH-][NH+](C)C)OC(C)=O | 35.4 | 34.7 |
| methanol | C=CCCC(OC)N(C)C | 36.9 | -16.1 |
| furan | CN(C)/C=C/C=C/CC1C=COC1 | 41.8 | -12.0 |
| silane | C=CCC[CH-][N+](C)(C)[SiH3] | 43.1 | 37.8 |
| formic acid | C=C/C=C\C(C(O)O)N(C)C | 46.9 | -0.9 |